Calculated relative energies of isomers, kcal/mol (gas phase, electronic energies; best shapes found; machine-learned potential, ±0.6 kcal/mol)

COC/[O+]=C1\C=C(CO)C(=O)O1  0.0
C=[O+]COC1C=C(CO)C(=O)O1  18.2
COC/[O+]=C1/OC(O)=C2COC21  57.0

---

CSC1CCC=NN1  0.0
CSCC1CC=NN1  1.7
CSCCCC=[N+]=[N-]  18.4
CSCC/C=C\N=N  20.5
CSCCCC1N=N1  25.2

---

CCCCCP(C)(C)=O  0.0
C=P(C)(O)CCCCC  36.5
CCCCC=P(C)(C)O  38.6
CCC1CC[PH](C)(C)O1  44.8
CCC1CCP1(C)(C)O  45.2
C[PH]1(C)CCCCCO1  51.5
CCCC1CP1(C)(C)O  62.9

---

F[B-](F)(F)/[O+]=C/C=C/[SiH3]  0.0
FB(F)OC(F)/C=C/[SiH3]  8.9
F[B-](F)(F)[OH+]C=C=C[SiH3]  26.4
F[B-](F)(F)[OH+]/C=C/C=[SiH2]  28.0